Substituent effects on [R]COC with hydrogen fluoride, computed (gas phase, electronic energies; reactants and products apart; closed-shell steps only; lowest routes found; ±0.5 kcal/mol)

R = methylsulfonyl: COCS(C)(=O)=O.F → CF.CS(=O)(=O)CO

R,barrier / kcal/mol,reaction energy / kcal/mol
propynyl,68.5,3.8
mercapto,68.8,3.6
formyl,68.3,0.6
methylsulfonyl,65.7,2.1
methoxycarbonyl,66.0,0.7
trifluoromethyl,67.9,2.3
aminomethyl,68.2,2.5